Substituent effects on [R]C(Br)CO (loss of hydrogen bromide), computed (gas phase, no zero-point energy; closed-shell steps only; lowest routes found; ±0.5 kcal/mol)

R = ethynyl: C#CC(Br)CO → Br.C#CC1CO1

barrier, kcal/mol
OCC(Cl)Br → Br.ClC1CO1: 59.2
N#CC(Br)CO → Br.N#CC1CO1: 65.2
OCC(F)Br → Br.FC1CO1: 59.0
C#CC(Br)CO → Br.C#CC1CO1: 56.9
OCCBr → Br.C1CO1: 64.1
OCC(Br)CO → Br.OCC1CO1: 54.7